Calculated reactions, lowest barriers found (gas phase, no zero-point energy; from a machine-learned potential, ±2 kJ/mol)

Reactant: C=CC1CC=C1Cl
Product: C=C/C=C(\Cl)C=C
Barrier: 127 kJ/mol
Reaction energy: -57 kJ/mol

Reactant: C=CC1CC=C1Cl
Product: C=C/C=C(/Cl)C=C
Barrier: 144 kJ/mol
Reaction energy: -50 kJ/mol

Reactant: C=CC1CC=C1Cl
Product: C[C@@H]1[C@@H]2C=C[C@]12Cl
Barrier: 282 kJ/mol
Reaction energy: 85 kJ/mol